Computed reactions, easiest found (gas phase, electronic energies; closed-shell steps only; machine-learned potential)

reactant: C=C(CC)C(=C)NCNC
product: C=C(CC)/C(C)=N\CNC
barrier: 261 ± 3 kJ/mol
reaction energy: -7 ± 3 kJ/mol

reactant: C=C(CC)C(=C)NCNC
product: CCC1CC/C1=N\CNC
barrier: 349 ± 9 kJ/mol
reaction energy: 6 ± 3 kJ/mol